Loss of hydrogen, calculated (gas phase, electronic energies; products apart; closed-shell steps only; machine-learned potential)

reaction energy, barrier in kJ/mol
C[BH2-][SH+]CC(F)F>>CBSCC(F)F.[H][H]  -32 ± 2  90 ± 2
CO/C([SiH3])=N/CO>>COC1=NCO[SiH2]1.[H][H]  -55 ± 2  158 ± 2
CC[SiH](C)O/C(Br)=C(/C)O>>CC[Si]1(C)OC(C)=C(Br)O1.[H][H]  -49 ± 3  172 ± 3
CO/C(C)=C(/O)S>>C=C(OC)C(=O)S.[H][H]  58 ± 2  250 ± 2
CC1=C(O)SCC(N)O1>>C=C1OC(N)CSC1=O.[H][H]  93 ± 3  265 ± 3
CN(B[SiH3])CF>>CN1B([SiH3])C1F.[H][H]  198 ± 2  294 ± 2
COC(C)/C(O)=C(/C)F>>C=C(F)C(=O)C(C)OC.[H][H]  124 ± 3  295 ± 3
CC(Cl)C(C#N)=C(N)N>>C/C(Cl)=C(\C#N)C(=N)N.[H][H]  158 ± 3  303 ± 3
CC/N=C\C(N)[SiH3]>>C[C@H]1N=C[C@H](N)[SiH2]1.[H][H]  54 ± 2  331 ± 2
CC(C)CC#CO>>CC(C)C=C=C=O.[H][H]  77 ± 1  338 ± 1
CN(B[SiH3])CF>>CN1B[SiH2]C1F.[H][H]  127 ± 2  364 ± 2
C/C(F)=C(/C)CCl>>C=C(F)C(=C)CCl.[H][H]  157 ± 2  378 ± 2